Calculated start, saddle point and product (gas phase, electronic energies; from a machine-learned potential, ±0.5 kcal/mol)

C=C(S)C(C)CO → C/C=C(/C)S.C=O (loss of formaldehyde)

Reactant (Å):
C -0.4 0.9 -1.9
C -0.0 -0.0 -1.0
S 0.0 -1.7 -1.5
C 0.4 0.3 0.4
C 1.6 -0.4 0.8
C -0.8 -0.1 1.3
O -1.9 0.7 1.1
H -0.4 2.0 -1.6
H -0.7 0.7 -2.9
H -0.6 -1.6 -2.6
H 0.5 1.4 0.4
H 1.5 -1.5 0.9
H 2.5 -0.2 0.2
H 1.9 -0.1 1.8
H -1.0 -1.1 1.3
H -0.5 0.2 2.3
H -2.2 0.6 0.1

Transition state (Å), 40.4 kcal/mol above it:
C -0.8 0.9 -1.6
C 0.1 -0.0 -1.0
S 0.2 -1.7 -1.6
C 0.6 0.3 0.3
C 1.7 -0.6 0.9
C -0.9 0.0 1.2
O -2.0 0.6 0.7
H -0.5 2.0 -1.5
H -1.3 0.7 -2.5
H -0.6 -1.5 -2.6
H 0.8 1.3 0.4
H 1.4 -1.6 0.9
H 2.6 -0.5 0.4
H 1.8 -0.3 2.0
H -0.9 -1.1 1.3
H -0.5 0.5 2.2
H -1.6 0.8 -0.6

Product (Å), at 13.5 kcal/mol:
C -0.7 1.1 -1.6
C 0.2 0.1 -0.9
S -0.1 -1.6 -1.4
C 1.1 0.4 -0.0
C 2.0 -0.6 0.7
C -1.6 -0.3 1.6
O -2.6 -0.1 0.9
H -0.4 2.1 -1.2
H -0.6 1.0 -2.7
H -1.4 -1.5 -1.6
H 1.3 1.4 0.2
H 1.7 -1.6 0.6
H 3.0 -0.5 0.3
H 2.1 -0.3 1.8
H -1.1 -1.2 1.5
H -1.3 0.5 2.2
H -1.7 0.9 -1.3

Changing bonds at start, saddle and product (Å; atoms numbered as listed): C4–C6 1.53, 1.85, 3.26; O7–H17 0.96, 1.41, 2.59; C1–H17 2.70, 1.23, 1.09


CSC(=O)Cc1ccc(C)cc1 → CSC(=O)/C=C1/C=CC(C)=CC1 (hydrogen shift)

Reactant (Å):
C 0.8 0.4 1.7
C -0.1 -0.8 2.2
O -0.1 -1.9 1.8
S -1.1 -0.3 3.6
C -1.9 -1.8 3.9
C 0.7 0.5 0.2
C 1.4 -0.3 -0.7
C 1.2 -0.2 -2.0
C 0.4 0.7 -2.6
C 0.2 0.9 -4.1
C -0.3 1.6 -1.8
C -0.2 1.5 -0.4
H 1.8 0.1 2.0
H 0.5 1.3 2.2
H -2.2 -1.8 5.0
H -2.8 -2.0 3.3
H -1.2 -2.6 3.8
H 2.0 -1.1 -0.3
H 1.8 -0.9 -2.7
H 0.5 1.9 -4.4
H -0.8 0.7 -4.4
H 0.9 0.2 -4.6
H -1.0 2.3 -2.2
H -0.8 2.1 0.3

Transition state (Å), 90.3 kcal/mol above it:
C 0.7 0.7 1.7
C -0.2 -0.4 2.0
O -0.6 -1.2 1.1
S -0.7 -0.6 3.7
C -1.7 -2.0 3.5
C 0.7 1.1 0.4
C 1.6 0.2 -0.3
C 1.3 -0.1 -1.7
C 0.4 0.5 -2.3
C -0.0 0.2 -3.8
C -0.3 1.6 -1.7
C -0.1 1.9 -0.4
H 1.6 -0.4 0.9
H 0.7 1.4 2.6
H -2.3 -2.1 4.5
H -2.4 -1.9 2.7
H -1.1 -2.9 3.4
H 2.7 0.3 -0.0
H 1.9 -0.9 -2.2
H 0.1 1.0 -4.4
H -1.0 -0.1 -3.8
H 0.6 -0.7 -4.1
H -1.1 2.1 -2.3
H -0.8 2.7 0.1

Product (Å), at 24.5 kcal/mol:
C -0.4 0.5 1.5
C -0.2 -0.7 2.3
O 0.3 -1.8 1.9
S -0.6 -0.4 4.0
C -0.2 -2.0 4.7
C -0.2 0.6 0.2
C 0.3 -0.6 -0.6
C 0.5 -0.3 -2.1
C 0.2 0.8 -2.7
C 0.3 1.1 -4.2
C -0.3 1.9 -1.9
C -0.5 1.8 -0.5
H -0.3 -1.5 -0.5
H -0.8 1.4 2.0
H -0.4 -2.0 5.7
H -0.8 -2.8 4.1
H 0.9 -2.2 4.5
H 1.3 -0.9 -0.2
H 0.8 -1.2 -2.7
H 1.1 1.9 -4.4
H -0.6 1.4 -4.6
H 0.7 0.2 -4.7
H -0.5 2.9 -2.3
H -0.8 2.6 0.1

Changing bonds at start, saddle and product (Å; atoms numbered as listed): C1–H13 1.09, 1.63, 2.79; C7–H13 2.70, 1.37, 1.09


C1=CC2CC=C2O1 → C=Cc1ccco1 (ring opening)

Reactant (Å):
C -0.4 -1.1 1.6
C -0.1 0.2 1.5
C -0.4 0.6 0.0
C 0.6 0.9 -1.1
C 0.5 -0.5 -1.5
C -0.3 -0.8 -0.5
O -0.6 -1.8 0.4
H -0.4 -1.7 2.5
H -0.0 0.9 2.3
H -1.3 1.1 -0.1
H 1.6 1.2 -0.7
H 0.3 1.7 -1.8
H 1.1 -1.1 -2.2

Transition state (Å), 16.2 kcal/mol above it:
C -0.3 -1.0 1.8
C -0.3 0.3 1.6
C -0.5 0.6 0.2
C 0.7 0.8 -1.4
C 0.3 -0.6 -1.6
C -0.3 -0.7 -0.4
O -0.3 -1.7 0.6
H -0.3 -1.6 2.6
H -0.4 1.0 2.4
H -1.2 1.2 -0.2
H 1.5 1.0 -0.8
H 0.6 1.6 -2.2
H 0.4 -1.2 -2.5

Product (Å), at -44.4 kcal/mol:
C -0.5 -1.2 1.8
C -0.6 0.1 2.0
C -0.3 0.7 0.8
C 0.6 0.8 -2.3
C 0.4 -0.3 -1.5
C 0.0 -0.3 -0.1
O -0.1 -1.5 0.5
H -0.6 -2.1 2.5
H -0.9 0.6 2.9
H -0.3 1.8 0.6
H 0.5 1.8 -1.9
H 0.9 0.6 -3.3
H 0.6 -1.3 -1.9

Changing bonds at start, saddle and product (Å; atoms numbered as listed): C3–C4 1.58, 2.02, 3.17